Easiest reactions found, calculated (gas phase, electronic energies; products apart; closed-shell steps only; machine-learned potential, ±2 kJ/mol)

**COC1=COC(=O)OC1**

| product | barrier (kJ/mol) | reaction energy (kJ/mol) | kind |
|---|---|---|---|
| C=C(C=O)OC.O=C=O | 154 | -61 | retro-[4+2] cycloaddition |
| CO/C(C=O)=C/OC=O | 332 | 43 |  |
| COC1=COC(O)=[O+][CH-]1 | 422 | 289 | [1,4] hydrogen shift |

---

**C#CCC(C)(C)CCN**

| product | barrier (kJ/mol) | reaction energy (kJ/mol) | kind |
|---|---|---|---|
| C=C=C.CC(C)=CCN | 255 | 98 |  |
| C=C(C)CCN.C=C=C | 259 | 98 |  |
| C#CC(C)(CC)CCN | 494 | 6 |  |